Computed reactions and barriers (gas phase, electronic energies; relative to separate molecules; machine-learned potential, ±0.4 kcal/mol)

C(C=[CH2:4])=[CH2:3].C1OC1[C:2]#[CH:1] → C1=C[CH2:4][C:2](C2CO2)=[CH:1][CH2:3]1 ([4+2] cycloaddition): formed C1-C3, C2-C4; Ea = 22.6 kcal/mol, energy change -62.7 kcal/mol

C(#[CH:1])[CH:2]1CO1.C=C[CH:3]=[CH2:4] → C=C[CH:3]([CH:1]=C=[C:2]1CO1)[CH3:4] (addition): broken C2-H5; formed C1-C3, H5-C4; Ea = 36.7 kcal/mol, energy change -15.1 kcal/mol

C1OC1[C:1]#[CH:2].C=[CH:4]C=[CH2:3] → C=[C:4]=C[CH2:3][C:1](C1CO1)=[CH2:2] (addition): broken C4-H5; formed C1-C3, C2-H5; Ea = 42.1 kcal/mol, energy change -26.3 kcal/mol

C(#[CH:1])[CH:2]1C[O:3]1.C=C[CH:4]=[CH2:5] → C=C[CH:4]1[CH:1]=C=[CH:2]C[O:3][CH2:5]1 (two become one): broken C2-O3; formed C1-C4, O3-C5; Ea = 53.5 kcal/mol, energy change -30.1 kcal/mol